Calculated reactions (electronic energies, gas phase; relative to separate molecules; closed-shell steps only; from a machine-learned potential)

product, barrier (kcal/mol)

CCC(C)N[SiH2]C/C=N\C
C=CN=C.CCC(C)N[SiH3]	59.1 ± 0.7
C/C=C/C.C/N=C\C[SiH2]N	81.2 ± 0.8
C/N=C\C[SiH2]NCC(C)C	110.8 ± 0.7

* * *

COC(Cl)(N(C)C)C(C)(C)Br
Br.C=C(C)C(Cl)(OC)N(C)C	59.5 ± 0.8
C=O.CN(C)C(Cl)C(C)(C)Br	65.3 ± 0.8

* * *

CCC1=C(CC(=S)Cl)C1F
C/C=C1/[C@@H](F)[C@]12C[C@@]2(S)Cl	43.8 ± 0.7
CCC1=CC/1=C/C(=S)Cl.F	44.1 ± 0.7
CCC1=CC/1=C\C(=S)Cl.F	46.8 ± 0.7
CCC1=C(C=C=S)C1F.Cl	50.2 ± 0.7
C/C=C1C=C/1CC(=S)Cl.F	50.9 ± 0.7
C/C=C1C=C\1CC(=S)Cl.F	52.4 ± 0.7

* * *

CCN(O)CS.N=CC(=O)C=O
CCN(CS)OC(O)C(=O)C=N	36.6 ± 0.8

* * *

CSCC1CNOP1
C=NOPCCSC	101.8 ± 0.6

* * *

C=C(C)C1(NC)OCO1
C=C(C)C(=O)NC.C=O	17.7 ± 0.6
CN1C(C)(C)C12OCO2	69.9 ± 0.7

* * *

[BH3-]/[O+]=C/C(C)(C)C
BOCC(C)(C)C	14.9 ± 0.5

* * *

CCC=C=C(N)SC
CC/C=C/C(=N)SC	46.0 ± 0.6
C=S.CCCC#CN	46.1 ± 0.6
CCC=C=C=N.CS	62.1 ± 2.1
C#CC(N)SC.C=C	62.4 ± 0.6
CCC=C=C([NH-])[SH+]C	64.7 ± 0.6
C.CCC#CC(N)=S	66.3 ± 2.1